Computed reactant, transition state and product (gas phase, electronic energies; machine-learned potential, ±0.5 kcal/mol)

CSC[C@H]1N[C@H]1O → CSCC(N)C=O

Start (Å)
C 0.95 -1.97 -0.75
S 1.66 -1.34 0.77
C 1.10 0.38 0.69
C -0.38 0.51 0.89
N -0.96 1.83 0.53
C -1.31 0.67 -0.26
O -0.86 0.68 -1.57
H 1.23 -3.02 -0.82
H -0.13 -1.89 -0.75
H 1.35 -1.44 -1.61
H 1.41 0.82 -0.26
H 1.63 0.90 1.49
H -0.77 0.02 1.77
H -1.71 2.09 1.17
H -2.30 0.25 -0.17
H -0.50 1.56 -1.72

Saddle point (Å), 41 kcal/mol above the start
C 0.94 -2.03 -0.81
S 1.61 -1.39 0.74
C 1.11 0.34 0.58
C -0.36 0.51 0.81
N -0.96 1.82 0.42
C -1.34 0.49 -0.31
O -0.87 0.79 -1.52
H 1.22 -3.09 -0.85
H -0.14 -1.94 -0.85
H 1.38 -1.51 -1.66
H 1.37 0.70 -0.41
H 1.68 0.89 1.32
H -0.72 0.16 1.77
H -1.55 2.32 1.08
H -2.33 0.08 -0.15
H -0.64 1.90 -0.77

Product (Å), -16 kcal/mol from the start
C 1.40 -1.91 -1.12
S 1.25 -1.38 0.60
C 0.78 0.36 0.40
C -0.68 0.62 0.76
N -1.06 2.02 0.84
C -1.65 0.02 -0.25
O -1.34 -0.31 -1.37
H 1.69 -2.96 -1.09
H 0.45 -1.81 -1.64
H 2.17 -1.35 -1.63
H 0.98 0.66 -0.63
H 1.42 0.95 1.05
H -0.90 0.16 1.72
H -0.64 2.47 1.64
H -2.69 -0.01 0.09
H -0.76 2.53 0.02

Changing bonds at start, saddle and product (Å; atoms numbered as listed): N5-C6 1.44, 1.56, 2.35; O7-H16 0.96, 1.36, 3.21; N5-H16 2.31, 1.24, 1.01